Calculated barriers (gas phase, electronic energies; relative to separate molecules)

C=C/C(C#CCO)=C/N

| product | barrier (kcal/mol) | kind |
|---|---|---|
| C=CC(=C=CCO)C=N | 44.6 ± 0.7 | [1,5] hydrogen shift |
| CC1C(=C=CO)/C1=C\N | 60.9 ± 0.7 |  |
| C#C.NC=C=C=CCO | 85.0 ± 0.7 | loss of acetylene |

C#CCSCCC

| product | barrier (kcal/mol) | kind |
|---|---|---|
| C=C=C.CCC=S | 42.0 ± 0.5 |  |
| C=C=CSCCC | 59.1 ± 0.6 | [1,3] shift of a group |
| C#CCS.C=CC | 70.5 ± 0.6 | loss of propene |
| C=C1CSCC1C | 75.3 ± 2.1 |  |

[SiH3]C(S)SCS

| product | barrier (kcal/mol) | kind |
|---|---|---|
| SCS.[SiH3]C=S | 41.3 ± 0.4 |  |
| C=S.[SiH3]C(S)S | 43.7 ± 0.4 |  |
| SC1[SiH2]SCS1.[H][H] | 49.7 ± 0.4 | loss of hydrogen |
| SCSC[SiH2]S | 55.5 ± 0.4 |  |
| SC[SiH2]SCS | 60.6 ± 0.4 |  |
| [SiH3]SCSCS | 61.4 ± 0.5 |  |
| S=CSCS.[SiH4] | 77.4 ± 0.5 |  |

C=N[C@](C)(CO)[C@]1(S)CN1

| product | barrier (kcal/mol) | kind |
|---|---|---|
| C=NC(C)(CO)C(=S)CN | 28.5 ± 0.7 |  |
| C=NC(C)(CO)/C(S)=N\C | 67.2 ± 0.7 |  |
| C=NC(C)(CO)/C(S)=N/C | 68.0 ± 0.7 |  |

CC[C@H]1CNS[C@@H]1[C@@H](F)OC

| product | barrier (kcal/mol) | kind |
|---|---|---|
| C=[NH+][S-].CC/C=C/C(F)OC | 53.7 ± 0.8 | retro-[3+2] cycloaddition |
| CCC1CNS/C1=C/OC.F | 60.1 ± 0.8 | loss of hydrogen fluoride |
| CC[C@@H](C=N)[C@H](S)[C@@H](F)OC | 71.2 ± 2.1 |  |
| C=NS[C@@H](CCC)[C@@H](F)OC | 105.1 ± 0.8 |  |

C#CCNOC.C=CC(P)C#N

| product | barrier (kcal/mol) | kind |
|---|---|---|
| CONC=C=CCCC(P)C#N | 30.8 ± 0.8 | addition |